Loss of formaldehyde, calculated barrier (gas phase, no zero-point energy; closed-shell steps only; from a machine-learned potential)

barrier in kcal/mol
- C=C(CS)SCO → C=O.CC(=S)CS: 34.6 ± 0.5
- O=C(/C=C\F)OCBr → C=O.O=C(Br)/C=C\F: 48.6 ± 0.6
- C=CC(=O)OC → C=O.CC=C=O: 69.1 ± 0.3
- COC(=O)/C=C/P(C)C → C=O.CP(C)CC=C=O: 69.2 ± 0.6
- COC(=O)/C=C/C(F)F → C=O.O=C=CCC(F)F: 70.5 ± 0.6
- COC(=O)/C=C\SC → C=O.CSCC=C=O: 72.2 ± 0.6
- COC(=O)/C=C\S → C=O.O=C=CCS: 74.8 ± 0.5
- COC(=O)/C=C\Cl → C=O.O=C/C=C\Cl: 82.7 ± 0.5
- O=C(/C=C\C(F)F)OCOC(F)(F)F → C=O.O=C(/C=C\C(F)F)OC(F)(F)F: 97.2 ± 1.0
- COC(=O)/C=C\CCl → C=O.O[C]/C=C\CCl: 102.1 ± 0.6